Isomers by computed energy, kcal/mol (gas phase, no zero-point energy; best shapes found; machine-learned potential, ±0.5 kcal/mol)

| isomer | energy |
|---|---|
| O=C1C=CC(O)=N1 | 0.0 |
| NC(=O)C=C=C=O | 24.1 |
| O=C=C1CC(=O)N1 | 31.0 |
| N=C(O)C=C=C=O | 36.0 |
| O=C=CC1N=C1O | 52.2 |
| N=C1C=C=C(O)O1 | 58.5 |

| isomer | energy |
|---|---|
| C=C1COC(F)C1 | 0.0 |
| O=C[C@H]1C[C@H](F)C1 | 8.8 |
| OCC1=CC(F)C1 | 24.0 |
| F[C@@H]1CC[C@]12CO2 | 30.0 |
| F[C@H]1C[C@@]2(CO2)C1 | 30.9 |